Loss of ethane: 6 computed examples (electronic energies, gas phase; products apart; closed-shell steps only; ±0.6 kcal/mol)

reaction energy, barrier in kcal/mol
CCC(C)(S)C=N>>CC.CC(=S)C=N  18  78
CC[C@](O)(OC)[C@@](N)(F)OC>>CC.COC(=O)C(N)(F)OC  3  87
CCC(=N)/C(Cl)=C(\C)O>>C=C(O)C(Cl)=C=N.CC  40  90
CC[C@H](N)[C@H](C)CO>>CC.CC(C=N)CO  14  103
CCC(=N)OC(C)SC>>CC.CSC(C)OC#N  27  108
C=C(CC)NN(CC)CF>>C=C=NN(CC)CF.CC  30  114